Calculated relative energies of isomers, kcal/mol (gas phase, no zero-point energy; best shapes found; ±0.6 kcal/mol)

| isomer | energy |
|---|---|
| CCC1(C(C)C)CP1 | 0.0 |
| C/C=C(/CP)C(C)C | 4.2 |
| C[C@H]1[C@H](CP)C1(C)C | 9.3 |